Lowest calculated barriers found (gas phase, no zero-point energy; reactants and products apart; closed-shell steps only)

reaction, barrier, reaction energy (kJ/mol)
CC(O)N(C)C(O)=S>>CC(O)N(C)C(=O)S  110 ± 2  0 ± 2
CC(O)N(C)C(O)=S>>C/N=C(\O)S.CC=O  140 ± 2  133 ± 2
CC(O)N(C)C(O)=S>>CC=O.CNC(O)=S  240 ± 2  54 ± 2
CC(O)N(C)C(O)=S>>C[C@@H]1O[C@](O)(S)N1C  269 ± 2  123 ± 2
CC(O)N(C)C(O)=S>>CS/C(O)=N/C(C)O  314 ± 2  41 ± 2
ClCBr.[SiH4]>>CCl.[SiH3]Br  256 ± 1  -157 ± 1
ClCBr.[SiH4]>>Br.[SiH3]CCl  276 ± 8  -56 ± 1
ClCBr.[SiH4]>>CBr.[SiH3]Cl  310 ± 1  -170 ± 1
ClCBr.[SiH4]>>[H][H].[SiH3]C(Cl)Br  310 ± 1  25 ± 1
N=CC(N)CO.NC1=CCC1=O>>N[C@@H](/C=N\[C@]1(N)CCC1=O)CO  202 ± 4  -53 ± 4
C=C1C(=O)OCCC1OCF>>CC1=CCCOC1=O.O=CF  162 ± 3  -31 ± 3
C=C1C(=O)OCCC1OCF>>FCOC1CCOC2=C1CO2  266 ± 3  173 ± 3
C=C1C(=O)OCCC1OCF>>CC(=C=O)C(CC=O)OCF  299 ± 3  84 ± 3
C=C1C(=O)OCCC1OCF>>C=CC(OCF)C(=C)C(=O)O  338 ± 3  44 ± 3
C=C1C(=O)OCCC1OCF>>C=C(C=O)C(CC=O)OCF  348 ± 3  88 ± 3